Ring closure (ring of 6): 4 computed examples (electronic energies, gas phase; ±0.7 kcal/mol)

barrier, reaction energy in kcal/mol
- C#C/C(C)=N\C(=O)COC → COCC1=NC(C)=C=CO1: 32, 21
- C=N/C(P)=C(C)\C(F)=C\C → CC1=C(F)C(C)CN=C1P: 35, -25
- C=C=C(C=O)SN(C)N → CN1[NH2+]C[C-]=C(C=O)S1: 36, 35
- C#C/C(C=O)=C(/O)C=O → O=CC1=C=COC=C1O: 44, 21